Computed reactions, easiest found (gas phase, electronic energies; products apart; closed-shell steps only; ±0.6 kcal/mol)

Start: CC(=O)C(O)NN=C=O
* CC(=O)C=O.NN=C=O, Ea = 44.0 kcal/mol, ΔE +19.1 kcal/mol
* C[C@@]1(O)O[C@@H]1NN=C=O, Ea = 48.9 kcal/mol, ΔE +18.7 kcal/mol
* CC(=O)C(=N)O.N#CO, Ea = 49.0 kcal/mol, ΔE -4.7 kcal/mol
* CC(=O)/C=N/N=C=O.O, Ea = 53.7 kcal/mol, ΔE +6.2 kcal/mol
* CC(=O)C1NN=C(O)O1, Ea = 57.5 kcal/mol, ΔE -1.5 kcal/mol
* CC(=O)C=O.N=NC=O, Ea = 58.4 kcal/mol, ΔE +32.8 kcal/mol
* C[C@@]1(O)C(=O)N=N[C@@H]1O, Ea = 63.7 kcal/mol, ΔE +4.3 kcal/mol
* C=C1OC(=O)NNC1O, Ea = 64.8 kcal/mol, ΔE -3.3 kcal/mol